Computed activation energies (gas phase, electronic energies; machine-learned potential)

Reactant: C[C@H](N)[C@H](O)C(=O)S
Product: C[C@H](N)[C@H](O)C(O)=S
Barrier: 33.6 ± 0.6 kcal/mol

Reactant: C[C@H](N)[C@H](O)C(=O)S
Product: CC=N.O/C=C(/O)S
Barrier: 48.4 ± 0.6 kcal/mol

Reactant: C[C@H](N)[C@H](O)C(=O)S
Product: CC(N)C=O.S.[C-]#[O+]
Barrier: 51.3 ± 0.6 kcal/mol

Reactant: C[C@H](N)[C@H](O)C(=O)S
Product: C[C@@H]1N[C@@](O)(S)[C@H]1O
Barrier: 56.5 ± 0.6 kcal/mol

Reactant: C[C@H](N)[C@H](O)C(=O)S
Product: CC(N)CO.O=C=S
Barrier: 71.6 ± 0.6 kcal/mol

Reactant: C[C@H](N)[C@H](O)C(=O)S
Product: CC(N)/C(O)=C(\O)S
Barrier: 75.4 ± 0.6 kcal/mol


Reactant: C1=NC2=CCC1C2
Product: C=CC1=NC=CC1
Barrier: 15.4 ± 0.5 kcal/mol

Reactant: C1=NC2=CCC1C2
Product: C=C1C2CC=CN12
Barrier: 31.2 ± 2.1 kcal/mol

Reactant: C1=NC2=CCC1C2
Product: C1=CC2CN=C1C2
Barrier: 51.6 ± 0.5 kcal/mol


Reactant: CC1=C[C@H]2C[C@@H]1N=N2
Product: CC1=CCC=C1.N#N
Barrier: 2.5 ± 0.6 kcal/mol

Reactant: CC1=C[C@H]2C[C@@H]1N=N2
Product: C=C1[C@H]2[C@H]3C[C@@H]1NN23
Barrier: 57.0 ± 0.6 kcal/mol

Reactant: CC1=C[C@H]2C[C@@H]1N=N2
Product: C#CC.C1=NN=CC1
Barrier: 59.1 ± 0.6 kcal/mol


Reactant: O=NC1=C(Cl)CCN1
Product: ClC12CCNC1=NO2
Barrier: 45.2 ± 2.1 kcal/mol

Reactant: O=NC1=C(Cl)CCN1
Product: [O-]/N=C1\[NH+]=CCC1Cl
Barrier: 57.3 ± 2.1 kcal/mol

Reactant: O=NC1=C(Cl)CCN1
Product: O[N-]C1=C(Cl)CC=[NH+]1
Barrier: 95.7 ± 2.1 kcal/mol


Reactant: CCCC(S)(CC)N=O
Product: CCCC([S-])(CC)[NH+]=O
Barrier: 23.3 ± 0.6 kcal/mol

Reactant: CCCC(S)(CC)N=O
Product: CCCC1(CC)SN1O
Barrier: 41.5 ± 2.1 kcal/mol

Reactant: CCCC(S)(CC)N=O
Product: C=C.CCC/C(S)=N\O
Barrier: 52.5 ± 0.7 kcal/mol

Reactant: CCCC(S)(CC)N=O
Product: CC[C@H](S)C[C@@H](C)N=O
Barrier: 89.7 ± 2.3 kcal/mol

Reactant: CCCC(S)(CC)N=O
Product: CCCC(C)(CS)N=O
Barrier: 93.2 ± 0.7 kcal/mol


Reactant: CCC1=CCOC=C1
Product: C=C/C(=C\C=O)CC
Barrier: 23.7 ± 0.3 kcal/mol

Reactant: CCC1=CCOC=C1
Product: CC[C@]12C=CO[C@H]1C2
Barrier: 55.1 ± 0.4 kcal/mol